Lowest calculated barriers found (gas phase, no zero-point energy; products apart)

reactant: C=C=NCOC(C)=O
product: C=NC(=C)OC(C)=O
reaction energy: -5.0 ± 0.6 kcal/mol
barrier: 29.2 ± 0.6 kcal/mol

reactant: C=C=NCOC(C)=O
product: CC(=O)OCCC#N
reaction energy: -30.7 ± 0.6 kcal/mol
barrier: 53.6 ± 2.1 kcal/mol

reactant: C=C=NCOC(C)=O
product: C=C1NCOC(=C)O1
reaction energy: 10.8 ± 0.6 kcal/mol
barrier: 69.9 ± 0.6 kcal/mol

reactant: C=C=NCOC(C)=O
product: C#CN=C.CC(=O)O
reaction energy: 27.6 ± 0.6 kcal/mol
barrier: 73.7 ± 0.6 kcal/mol

reactant: C=C=NCOC(C)=O
product: C=C=NCOC(=C)O
reaction energy: 27.1 ± 0.6 kcal/mol
barrier: 74.5 ± 0.6 kcal/mol

reactant: C=C=NCOC(C)=O
product: C=C=NCO.C=C=O
reaction energy: 38.5 ± 0.6 kcal/mol
barrier: 76.1 ± 0.6 kcal/mol

reactant: C=C=NCOC(C)=O
product: CC1=NCOC(=O)C1
reaction energy: -26.7 ± 0.6 kcal/mol
barrier: 80.9 ± 0.6 kcal/mol

reactant: C=C=NCOC(C)=O
product: C#CNCOC(C)=O
reaction energy: 10.6 ± 0.6 kcal/mol
barrier: 89.0 ± 0.6 kcal/mol